Computed reactions and barriers (gas phase, electronic energies; products apart; closed-shell steps only)

reactant: C[NH:1][CH2:2][O:3]C(CCF)OO
product: C[N:1]=[CH2:2].OOC(CCF)[OH:3]
bonds: broken N1–H4, C2–O3; formed O3–H4
barrier: 48.7 ± 0.7 kcal/mol
reaction energy: 14.5 ± 0.7 kcal/mol

reactant: CNCO[CH:1]([CH2:2]CF)[O:3]O
product: CNCO/[CH:1]=[CH:2]/CF.O[OH:3]
bonds: broken C1–O3, C2–H4; formed O3–H4
barrier: 66.6 ± 0.7 kcal/mol
reaction energy: 24.4 ± 0.7 kcal/mol

* * *

reactant: CCC[CH2:4][NH:3][CH2:2]C=[CH2:1]
product: C([CH3:1])=[CH2:2].CCC[CH:4]=[NH:3]
bonds: broken C2–N3, C4–H5; formed C1–H5
barrier: 52.8 ± 0.6 kcal/mol
reaction energy: 10.1 ± 0.6 kcal/mol

reactant: C=[CH:1]C[NH:2]CCCC
product: C=[C-:1]C[NH2+:2]CCCC
bonds: broken C1–H3; formed N2–H3
barrier: 68.6 ± 0.6 kcal/mol
reaction energy: 66.4 ± 0.6 kcal/mol

reactant: CCCC[NH:3]C[CH:2]=[CH2:1]
product: CCCC[N:3]1C[CH:2]1[CH3:1]
bonds: broken N3–H4; formed C1–H4, C2–N3
barrier: 76.5 ± 0.6 kcal/mol
reaction energy: 5.6 ± 0.6 kcal/mol

reactant: C[CH2:3]CCNC[CH:2]=[CH2:1]
product: C[CH:3]1CCNC[CH2:2][CH2:1]1
bonds: broken C3–H4; formed C1–C3, C2–H4
barrier: 100.3 ± 0.6 kcal/mol
reaction energy: -17.2 ± 0.6 kcal/mol

reactant: C=CC[NH:1][CH2:2][CH2:3]CC
product: C=CC[N:1]=[CH2:2].CC[CH3:3]
bonds: broken N1–H4, C2–C3; formed C3–H4
barrier: 106.2 ± 0.6 kcal/mol
reaction energy: 18.9 ± 0.6 kcal/mol

* * *

reactant: C[C@H:2](C=[CH2:1])[C@@H:3](C)[NH:4]C
product: C/[CH:2]=C\[CH3:1].C/[CH:3]=[N:4]/C
bonds: broken C2–C3, N4–H5; formed C1–H5
barrier: 52.5 ± 0.6 kcal/mol
reaction energy: 14.0 ± 0.6 kcal/mol

reactant: C[C@H]([C@H](C)[CH:2]=[CH2:1])[NH:3]C
product: CC1[C@@H](C)[N:3](C)[C@@H:2]1[CH3:1]
bonds: broken N3–H4; formed C1–H4, C2–N3
barrier: 66.0 ± 2.1 kcal/mol
reaction energy: 1.5 ± 0.6 kcal/mol

reactant: C[C@H]([C@H](C)[CH:2]=[CH2:1])[NH:3]C
product: C[C@@H]1[C@H](C)[C@H:2]([CH3:1])[N:3]1C
bonds: broken N3–H4; formed C1–H4, C2–N3
barrier: 68.4 ± 0.6 kcal/mol
reaction energy: -0.4 ± 0.6 kcal/mol

reactant: C=C[C@@H:1](C)[C@@H:2](C)[NH:3]C
product: C=C/[C:1](C)=[CH:2]\C.C[NH2:3]
bonds: broken C1–H4, C2–N3; formed N3–H4
barrier: 71.8 ± 0.6 kcal/mol
reaction energy: 13.6 ± 0.6 kcal/mol